Calculated reactions, lowest barriers found (gas phase, no zero-point energy; relative to separate molecules; products apart, ions in contact; closed-shell steps only)

Reactions of C/N=C(/N)C(=O)C(=N)O

| product | barrier (kJ/mol) | reaction energy (kJ/mol) | kind |
|---|---|---|---|
| C=N/C(N)=C(\O)C(=N)O | 162 ± 3 | 11 ± 3 | [1,5] hydrogen shift |

---

Reactions of C=C(C)C1=CC(=O)NC1=O.[CH2-][S+](C)C

| product | barrier (kJ/mol) | reaction energy (kJ/mol) | kind |
|---|---|---|---|
| C=C(C)C1=CC([O-])=NC1=O.C[S+](C)C | -23 ± 4 | -85 ± 4 | hydrogen transfer between molecules |

---

Reactions of C#C/C(Br)=C\O.O=C1NSSN1

| product | barrier (kJ/mol) | reaction energy (kJ/mol) | kind |
|---|---|---|---|
| C#CC(Br)(C=O)C1(O)NSSN1 | 107 ± 4 | -34 ± 4 | addition |
| C#C[C@H](Br)[C@H](O)OC1=NSSN1 | 130 ± 4 | -32 ± 4 | addition |
| OC1C(Br)=C=COC12NSSN2 | 203 ± 4 | 45 ± 4 | [4+2] cycloaddition |

---

Reactions of CC/C(N)=C1/CC1(C)C=O

| product | barrier (kJ/mol) | reaction energy (kJ/mol) | kind |
|---|---|---|---|
| C=C(C=O)C/C=C(/N)CC | 309 ± 3 | -51 ± 3 |  |
| CC[C@]1(N)OC[C@@]2(C)C=C21 | 346 ± 3 | 147 ± 3 |  |
| C.CC/C(N)=C1/CC1=C=O | 388 ± 9 | 141 ± 3 | loss of methane |

---

Reactions of C=CC(C/C=C\C)OCC

| product | barrier (kJ/mol) | reaction energy (kJ/mol) | kind |
|---|---|---|---|
| C=CC(C)C/C=C\OCC | 161 ± 2 | -6 ± 2 | [3,3] sigmatropic shift |

---

Reactions of C#CC=S.CC(N)C=S

| product | barrier (kJ/mol) | reaction energy (kJ/mol) | kind |
|---|---|---|---|
| C[C@H](N)[C@H]1C=C=CSS1 | 23 ± 3 | -121 ± 3 | [4+2] cycloaddition |
| C[C@H](N)[C@@H]1C=C=CSS1 | 32 ± 3 | -133 ± 3 | [4+2] cycloaddition |
| C#CC(S)S/C=C(/C)N | 54 ± 3 | -119 ± 3 | addition |
| CC(N)CSC=C=C=S | 79 ± 3 | -147 ± 3 | addition |

---

Reactions of [BH3-][O+](CCl)C(=O)OC

| product | barrier (kJ/mol) | reaction energy (kJ/mol) | kind |
|---|---|---|---|
| BOCCl.COC=O | 103 ± 2 | -111 ± 2 |  |
| BOC(=O)OC.CCl | 233 ± 3 | -166 ± 2 | loss of chloromethane |

---

Reactions of C=C1SC(C)NCC1=O

| product | barrier (kJ/mol) | reaction energy (kJ/mol) | kind |
|---|---|---|---|
| C=C(S)C(=O)C/N=C/C | 157 ± 3 | 52 ± 3 |  |
| C/C=N/CC(=O)C(C)=S | 175 ± 3 | 46 ± 3 |  |
| C=CNCC(=O)C(C)=S | 206 ± 3 | 54 ± 3 |  |
| C=C1S[C@H](C)N2C[C@@]12O | 262 ± 3 | 68 ± 3 |  |
| C=C1SC(C)NC=C1O | 277 ± 3 | 19 ± 3 | [1,3] hydrogen shift |
| C=NC(C)SC(=C)C=O | 372 ± 9 | 90 ± 3 |  |